Calculated barriers (gas phase, electronic energies; relative to separate molecules)

CN(C)[CH:1](C)[Br:2].[N+](#[CH:3])[O-:4]>>CN(C)[CH:1](C)[O:4]/N=[CH:3]\[Br:2]
broken C1-Br2; formed C1-O4, Br2-C3
activation energy 52 ± 3 kJ/mol

CN(C)[CH:2]([CH3:1])[Br:3].[N+](#[CH:4])[O-:5]>>CN(C)[CH:2]([CH2:1][Br:3])[O:5]N=[CH2:4]
broken C1-H6, C2-Br3; formed C1-Br3, C2-O5, H6-C4
activation energy 166 ± 9 kJ/mol

FC(F)(F)OC[CH2:1][Br:2].[N+](#[CH:3])[O-:4]>>FC(F)(F)OC[CH2:1][O:4]/N=[CH:3]\[Br:2]
broken C1-Br2; formed C1-O4, Br2-C3
activation energy 207 ± 4 kJ/mol

C#[N+:2][O-:3].FC(F)(F)O[CH2:1]CBr>>[CH][N:2]([CH:1](CBr)OC(F)(F)F)[OH:3]
broken C1-H4; formed C1-N2, H4-O3
activation energy 337 ± 3 kJ/mol

CC(Br)[C:1]#[N:2].[N+](#[CH:3])[O-:4]>>CC(Br)[c:1]1[n:2][cH:3]n[o:4]1
formed C1-O4, N2-C3
activation energy 54 ± 2 kJ/mol

C[CH:1](Br)C#N.[N+](#[CH:2])[O-:3]>>C[C:1](Br)(C#N)/[CH:2]=N\[OH:3]
broken C1-H4; formed C1-C2, H4-O3
activation energy 203 ± 2 kJ/mol